Isomers by computed energy, kcal/mol (gas phase, electronic energies; best shapes found; ±0.5 kcal/mol)

| isomer | energy |
|---|---|
| NC[C@@H]1OC(=S)N[C@H]1O | 0 |
| N/C=C/C(O)NC(=O)S | 3 |
| NCC(C=O)OC(N)=S | 9 |
| NC[C@@H]1OC(S)=N[C@H]1O | 11 |

| isomer | energy |
|---|---|
| CC(=O)C/C=C(\[O-])CO | 0 |
| C/C([O-])=C\CC(=O)CO | 11 |
| CC(=O)CCC(=O)C[O-] | 13 |
| C=C([O-])COCC(C)=O | 24 |
| CC1(O)CC=C(C[O-])O1 | 32 |